Easiest computed reactions found for CN(C)C#N, by partner (gas phase, electronic energies; relative to separate molecules; closed-shell steps only; machine-learned potential)

| partner | products | barrier (kJ/mol) | reaction energy (kJ/mol) |
|---|---|---|---|
| methylenetrimethylphosphorane | CN(C)C1=NP(C)(C)(C)C1 | 41 ± 3 | -83 ± 3 |
| imidazole | CN(C)C1=N[C@@H]2N=C[C@H]1N2 | 148 ± 3 | 51 ± 3 |
| ethanol | CCOC(=N)N(C)C | 192 ± 2 | -87 ± 2 |
| phosphine | CN(C)C(=N)P | 201 ± 2 | -67 ± 2 |
| 2-methoxybutadiene | C=CC1(OC)CC(N(C)C)=N1 | 214 ± 9 | -47 ± 3 |
| trimethylphosphine | CN(C)C(=N)CP(C)C | 319 ± 3 | -74 ± 3 |